[R]C=CN(C)C with diazomethane ([2+1] cycloaddition): calculated barriers for 5 substituents R (gas phase, no zero-point energy; relative to separate molecules; lowest routes found; machine-learned potential, ±0.8 kcal/mol)

R = trifluoromethyl: C=[N+]=[N-].CN(C)/C=C/C(F)(F)F → C=NN1[C@@H](N(C)C)[C@@H]1C(F)(F)F

| R | barrier (kcal/mol) | reaction energy (kcal/mol) |
|---|---|---|
| methyl | 24.2 | -3.1 |
| H | 25.0 | -2.0 |
| propynyl | 26.9 | 0.9 |
| trifluoromethyl | 32.5 | 3.4 |
| dihydroxyboryl | 32.8 | -1.2 |